Lowest calculated barriers found (electronic energies, gas phase; products apart; ±0.6 kcal/mol)

Reactions of C[SiH2]C(N)NCCN
1. C[SiH2]C=N.NCCN; Ea = 52.9 kcal/mol   reaction energy 16.2 kcal/mol
2. C[SiH2]/C=N/CCN.N; Ea = 56.2 kcal/mol   reaction energy 9.6 kcal/mol  (loss of ammonia)
3. C[SiH-]C(N)[NH2+]CCN; Ea = 57.8 kcal/mol   reaction energy 43.2 kcal/mol  ([1,3] hydrogen shift)
4. C[SiH-]C([NH3+])NCCN; Ea = 60.0 kcal/mol   reaction energy 44.1 kcal/mol  ([1,3] hydrogen shift)
5. C=CNC(N)[SiH2]C.N; Ea = 73.2 kcal/mol   reaction energy 8.4 kcal/mol  (loss of ammonia)
6. C=CN.C[SiH2]C(N)N; Ea = 76.5 kcal/mol   reaction energy 13.7 kcal/mol